[3,3] sigmatropic shift: 6 computed examples (gas phase, electronic energies; from a machine-learned potential)

barrier, reaction energy in eV
C#COC(S)=C=C=N | N=C(C#CS)C=C=O | 0.78 ± 0.03 | -2.22 ± 0.02
C=NCN(C#CO)O/C=C/O | C=NCN=C=C(O)C(O)C=O | 0.26 ± 0.03 | -3.04 ± 0.03
N#C/C(=C/N)O/C=C\S | NC=C=C=NC(S)C=O | 2.17 ± 0.03 | 1.10 ± 0.03
C/N=C1\CC1C=S | C=C1C=CSN1C | 1.27 ± 0.09 | -1.15 ± 0.02
C=CO/C(C=C)=C/NC | CNC=C=CCCC=O | 2.17 ± 0.03 | -0.05 ± 0.03
O=CC1(C(=O)C=S)CC=N1 | O=C=CSC1CC(C=O)=N1 | 1.53 ± 0.04 | -0.10 ± 0.03